Isomers by computed energy, kcal/mol (electronic energies, gas phase; best shapes found; ±0.7 kcal/mol)

C=CN1CC=CCC1(C)N < C=CCCN(C=C)C(C)=N < C/C=N/C/C=C\CC(C)=N < C=CNC/C=C\CC(C)=N
0.0, 7.3, 9.1, 14.0

CCCC(Br)(CC=S)NC < C=NC(CC)(CBr)CCS < CCC(CBr)(CC=S)NC
0.0, 4.7, 6.3

C=NC(=O)[C@H]1N[C@H](C)CNBO1 < BNCC(C)/N=C/OCN=C=O < BN1CC(C)[NH+]1C1OCN=C1[O-]
0.0, 31.3, 90.2

C=C/C(CC#N)=C(/C)C=O < CC1(C=O)CC=C1CC#N < C[C@]12C=C[C@@]1(CC#N)[C@H]2O
0.0, 6.7, 36.0